Isomers by computed energy, kcal/mol (gas phase, electronic energies; best shapes found)

isomer,energy
CP[C@H]1CC(C)(C)C[C@@H]1Cl,0.0
CP[C@H]1CC(C)(C)[C@@H]1CCl,16.8 ± 0.7
C=C(C)CC(CCCl)PC,17.7 ± 0.7
C=[PH]=CC(CCl)C(C)(C)C,55.6 ± 0.7

isomer,energy
CC(=O)C1(C)COPC1,0.0
C[C@]12COP(C1)[C@]2(C)O,8.3 ± 0.6
C=C(O)C1(C)COPC1,11.3 ± 0.6
C=POCC(C)(C)C=O,19.4 ± 0.6
C=POC/C(C)=C(/C)O,23.0 ± 0.6
CC(=O)C(C)(C=P)CO,28.7 ± 0.6

isomer,energy
CC(=O)NC(=O)CC#N,0.0
CC(=O)N/C(O)=C\C#N,4.6 ± 0.6
C/C(O)=N\C(=O)CC#N,11.1 ± 0.6
C/C(O)=[NH+]/C([O-])=C\C#N,30.6 ± 0.6

isomer,energy
COC1=NC=NC(C)N1,0.0
COC1=NCNC(C)=N1,0.3 ± 0.6
COC1=NC(C)NC=N1,2.1 ± 0.6
C/C=N/C(=N\C=N)OC,20.4 ± 0.7
COC1=N[C@H]2N[C@@]2(C)N1,20.6 ± 0.6
C=CN/C=N\C(=N)OC,21.3 ± 0.6
CO[C@]12N=C(C)N[C@H]1N2,26.1 ± 0.6

isomer,energy
O=CCC=O,0.0
O=C/C=C/O,0.0
C=COC=O,0.4 ± 0.2
O=C/C=C\O,2.8 ± 0.2

isomer,energy
CC(=O)c1ccccc1,0.0
C=C(O)c1ccccc1,12.3 ± 0.4
O=C1CC12C=CCC=C2,60.9 ± 0.4
CC1=C2C=CC=CC2O1,62.8 ± 0.5